Computed reactions and their energies (gas phase, no zero-point energy; products apart; closed-shell steps only; machine-learned potential, ±0.4 kcal/mol)

Reactions of C[C@H](N)[C@H](C)CN

| product | reaction energy (kcal/mol) |
|---|---|
| C/C=C(\C)CN.N | 14.0 |
| C=CC(C)CN.N | 15.8 |
| C.CC(C=N)CN | 15.5 |
| CC=N.CCCN | 18.5 |
| C=N.CCC(C)N | 22.0 |

Reactions of OBC(F)S

| product | reaction energy (kcal/mol) |
|---|---|
| F.SC1BO1 | 38.5 |
| OB(S)CF | -24.8 |
| OB1SC1F.[H][H] | 21.5 |
| F.OBC=S | 11.5 |
| BO.FC=S | 29.6 |
| O=BC(F)S.[H][H] | 23.6 |
| B=O.FCS | 13.6 |